Computed reactions, easiest found (gas phase, electronic energies; products apart; closed-shell steps only)

Reactions of CB1CC(=O)C(C)CN1O

| product | reaction energy (eV) | barrier (eV) | kind |
|---|---|---|---|
| CB1C=C(O)C(C)CN1O | 0.28 ± 0.03 | 2.85 ± 0.03 | [1,3] hydrogen shift |
| CB1CC(=O)C(C)C=N1.O | -0.41 ± 0.03 | 3.14 ± 0.03 | loss of water |
| CB(O)N1CC(=O)C(C)C1 | -2.72 ± 0.03 | 3.54 ± 0.03 |  |
| CCCN(O)B(C)C=C=O | 0.60 ± 0.03 | 3.68 ± 0.03 |  |
| C=CCN(O)B(C)CC=O | 1.13 ± 0.03 | 3.77 ± 0.03 |  |


Reactions of NC(C=O)ON(O)CO

| product | reaction energy (eV) | barrier (eV) | kind |
|---|---|---|---|
| NC(O)C=O.O=NCO | -0.27 ± 0.03 | 2.05 ± 0.03 |  |
| N/C(=C\[O-])O[NH+](O)CO | 2.01 ± 0.03 | 2.34 ± 0.03 | [1,3] hydrogen shift |
| OCN(O)O[C@H]1N[C@@H]1O | 0.95 ± 0.03 | 2.92 ± 0.03 |  |


Reactions of S=C1N[C@H]2C[C@@H]1N2

| product | reaction energy (eV) | barrier (eV) | kind |
|---|---|---|---|
| [S-][C@]12N[C@H]1CC=[NH+]2 | 0.68 ± 0.02 | 1.75 ± 0.09 |  |
| NC1CC=NC1=S | -0.94 ± 0.02 | 2.29 ± 0.02 |  |
| S[C@@]12N[C@H]3C[C@@H]1N32 | 1.26 ± 0.02 | 3.02 ± 0.02 |  |
| SC1=C2CC(N1)N2 | 3.05 ± 0.02 | 3.29 ± 0.02 | [1,3] hydrogen shift |


Reactions of COCC(C)(N)C(O)(O)F

| product | reaction energy (eV) | barrier (eV) | kind |
|---|---|---|---|
| COCC(C)(N)C(=O)O.F | 0.19 ± 0.03 | 1.63 ± 0.03 | loss of hydrogen fluoride |
| COCC(C)(N)C(=O)F.O | 0.46 ± 0.03 | 2.18 ± 0.03 | loss of water |
| CO[CH-]C(C)([NH3+])C(O)(O)F | 2.94 ± 0.03 | 3.09 ± 0.03 | [1,3] hydrogen shift |


Reactions of CS[C@H](C)[C@H](O)CF

| product | reaction energy (eV) | barrier (eV) | kind |
|---|---|---|---|
| C=C(O)C(C)SC.F | 0.21 ± 0.02 | 2.83 ± 0.02 | loss of hydrogen fluoride |
| CSC(C)C(C)=O.F | -0.25 ± 0.02 | 3.03 ± 0.02 | loss of hydrogen fluoride |
| CS/C(C)=C/CF.O | 0.57 ± 0.02 | 3.12 ± 0.02 | loss of water |


Reactions of C=CSC1(N)CO1

| product | reaction energy (eV) | barrier (eV) | kind |
|---|---|---|---|
| C=CSC(=N)CO | -0.84 ± 0.02 | 1.07 ± 0.02 |  |
| CC=S.N=C1CO1 | 0.85 ± 0.02 | 2.00 ± 0.02 |  |
| C=CS.N=C1CO1 | 0.97 ± 0.02 | 2.04 ± 0.02 |  |
| C=C(N)OCC=S | -0.43 ± 0.02 | 2.08 ± 0.02 |  |
| C[C@H]1N[C@@]2(CO2)S1 | -0.03 ± 0.02 | 3.37 ± 0.02 |  |


Reactions of C=C=C1CP(O)C(CC)=C=N1

| product | reaction energy (eV) | barrier (eV) | kind |
|---|---|---|---|
| C=CC12CP(O)/C(=C/C)C1=N2 | -0.28 ± 0.03 | 2.29 ± 0.04 |  |
| C=C1C2=N[C]C1(CC)P(O)C2 | 1.27 ± 0.09 | 2.45 ± 0.09 | ring closure (ring of 5) |


Reactions of CO[C@H]1C[C@]1(C)Br

| product | reaction energy (eV) | barrier (eV) | kind |
|---|---|---|---|
| CO/C(C)=C(\C)Br | -0.43 ± 0.02 | 3.04 ± 0.09 |  |